Calculated reactions, lowest barriers found (gas phase, electronic energies; products apart; machine-learned potential)

# CC1(Br)C=C(CCl)O1
- C/C(Br)=C\C(=O)CCl: Ea = 103 ± 2 kJ/mol, ΔE = -98 ± 2 kJ/mol
- CC1=CC(Br)(CCl)O1: Ea = 215 ± 9 kJ/mol, ΔE = -3 ± 2 kJ/mol
- C=C1O[C@](C)(Br)[C@@H]1Cl: Ea = 238 ± 9 kJ/mol, ΔE = -25 ± 2 kJ/mol
- C#CCCl.CC(=O)Br: Ea = 274 ± 2 kJ/mol, ΔE = +40 ± 2 kJ/mol

---

# CC1C/C1=C(/Cl)C(=O)Br
- C/C=C1/COC(Br)=C1Cl: Ea = 148 ± 3 kJ/mol, ΔE = -23 ± 3 kJ/mol
- CC1C=C1/C(Cl)=C(\O)Br: Ea = 217 ± 3 kJ/mol, ΔE = +135 ± 3 kJ/mol
- Br.CC1C=C1C(Cl)=C=O: Ea = 231 ± 3 kJ/mol, ΔE = +196 ± 3 kJ/mol
- Br.CC1=C(C(Cl)=C=O)C1: Ea = 238 ± 3 kJ/mol, ΔE = +184 ± 3 kJ/mol

---

# C/C=C(/BN[SiH3])N(C)S
- CC/C(BN[SiH3])=[N+](/C)[S-]: Ea = 122 ± 3 kJ/mol, ΔE = -27 ± 3 kJ/mol
- C=C/C(BN[SiH3])=N/C.S: Ea = 202 ± 3 kJ/mol, ΔE = +36 ± 3 kJ/mol
- CC1C(BN[SiH3])[N+]1(C)[S-]: Ea = 234 ± 9 kJ/mol, ΔE = +79 ± 3 kJ/mol

---

# C[C@H](O/C=C\Br)[C@@H](N)CS
- C/C=C(/N)CS.O=CCBr: Ea = 199 ± 3 kJ/mol, ΔE = +20 ± 3 kJ/mol
- C=CC(N)CS.O=CCBr: Ea = 211 ± 3 kJ/mol, ΔE = +51 ± 3 kJ/mol
- CC(/C=C/S)O/C=C\Br.N: Ea = 279 ± 3 kJ/mol, ΔE = +68 ± 3 kJ/mol
- C/C=C(/N)CS.O/C=C\Br: Ea = 281 ± 3 kJ/mol, ΔE = +40 ± 3 kJ/mol
- C[C-](O/C=C\Br)C([NH3+])CS: Ea = 302 ± 3 kJ/mol, ΔE = +265 ± 3 kJ/mol
- C=C(N)C(C)O/C=C\Br.S: Ea = 314 ± 3 kJ/mol, ΔE = +68 ± 3 kJ/mol
- C[C@@H]1O[C@H](CBr)[C@@H](S)[C@@H]1N: Ea = 370 ± 3 kJ/mol, ΔE = -83 ± 3 kJ/mol

---

# CC(O)(CC(=O)S)NO
- CC(O)(CC(O)=S)NO: Ea = 140 ± 3 kJ/mol, ΔE = +10 ± 3 kJ/mol
- C=C(O)S.CC(=O)NO: Ea = 184 ± 3 kJ/mol, ΔE = +92 ± 3 kJ/mol
- C[C@]1(O)C[C@](O)(S)ON1: Ea = 200 ± 3 kJ/mol, ΔE = +16 ± 3 kJ/mol
- CC(C)(O)NO.O=C=S: Ea = 317 ± 3 kJ/mol, ΔE = -31 ± 3 kJ/mol

---

# C[Si@](N)(CP)[C@@H](N)Cl
- C[Si](N)(C=N)CP.Cl: Ea = 107 ± 2 kJ/mol, ΔE = +95 ± 2 kJ/mol
- C=P.C[Si@@H](N)[C@@H](N)Cl: Ea = 310 ± 2 kJ/mol, ΔE = +152 ± 2 kJ/mol
- CP.C[Si](=N)C(N)Cl: Ea = 364 ± 2 kJ/mol, ΔE = +231 ± 2 kJ/mol